Calculated start, saddle point and product (gas phase, electronic energies; machine-learned potential, ±0.6 kcal/mol)

C=C1[C@H](O)[C@@H]1/C=N/O → C=C(C=O)/C=C\NO

15
reactant, positions in Å
C 1.269 0.274 1.922
C 0.354 0.671 1.057
C -1.044 0.871 0.721
O -1.940 -0.179 0.656
C 0.086 1.025 -0.356
C 0.174 0.015 -1.423
N 0.023 -1.224 -1.156
O 0.064 -1.992 -2.329
H 2.307 0.184 1.638
H 0.994 0.020 2.937
H -1.538 1.790 1.005
H -1.468 -0.941 0.289
H 0.292 2.037 -0.674
H 0.314 0.333 -2.452
H 0.004 -2.890 -1.996

15
transition state, 12.2 kcal/mol above the reactant
C 1.240 0.561 2.023
C 0.388 0.604 1.006
C -1.059 0.602 0.913
O -1.742 -0.445 0.582
C 0.518 0.918 -0.419
C 0.243 -0.023 -1.419
N -0.205 -1.225 -1.140
O -0.582 -1.898 -2.325
H 2.301 0.684 1.857
H 0.890 0.404 3.033
H -1.612 1.526 1.055
H -1.123 -1.053 -0.081
H 0.830 1.909 -0.718
H 0.349 0.252 -2.462
H -0.548 -2.823 -2.066

15
product, -22.5 kcal/mol relative to the reactant
C 0.801 1.556 1.831
C 0.193 0.747 0.937
C -1.090 0.192 1.417
O -1.892 -0.449 0.771
C 0.758 0.541 -0.391
C 0.497 -0.375 -1.347
N -0.363 -1.452 -1.310
O -0.758 -1.830 -2.625
H 1.726 2.065 1.596
H 0.371 1.726 2.808
H -1.308 0.436 2.470
H -1.197 -1.282 -0.757
H 1.571 1.213 -0.629
H 1.077 -0.341 -2.258
H -0.495 -2.751 -2.673

Bond lengths, start to saddle to product (Å; atoms in order): C3-C5 1.57, 2.09, 2.61; O4-H12 0.97, 1.09, 1.87; N7-H12 2.10, 1.41, 1.01